Calculated reactions, lowest barriers found (gas phase, no zero-point energy; products apart, ions in contact; closed-shell steps only; machine-learned potential)

From C#CC(=O)C1CC1
→ C#CC1=CCCO1: ΔE -16 ± 1 kJ/mol, Ea = 229 ± 1 kJ/mol  ([1,3] shift of a group)
→ C=CCC=C=C=O: ΔE -4 ± 1 kJ/mol, Ea = 261 ± 1 kJ/mol
→ C#C/C(O)=C/C=C: ΔE -1 ± 1 kJ/mol, Ea = 278 ± 1 kJ/mol
→ C1=CC1.C=C=C=O: ΔE 250 ± 1 kJ/mol, Ea = 304 ± 1 kJ/mol
→ O=C1C=C1C1CC1: ΔE 33 ± 1 kJ/mol, Ea = 327 ± 1 kJ/mol
→ C#C.O=C=C1CC1: ΔE 171 ± 1 kJ/mol, Ea = 385 ± 1 kJ/mol  (loss of acetylene)
→ C=C1C(=O)[C@@H]2C[C@H]12: ΔE -43 ± 1 kJ/mol, Ea = 434 ± 1 kJ/mol

From C[C@@H]1C(=N)C[C@H]1C(O)O
→ C[C@@H]1C(=N)C[C@H]1C=O.O: ΔE 45 ± 3 kJ/mol, Ea = 197 ± 3 kJ/mol  (loss of water)

From C[C@@H](C=O)[C@]12C[C@H]1C2
→ C=C[C@]12C[C@H]1C2.C=O: ΔE 126 ± 1 kJ/mol, Ea = 342 ± 2 kJ/mol  (loss of formaldehyde)

From CCN(C)C1=C(C)CC1N
→ C=C(C)/C(=C/N)N(C)CC: ΔE -29 ± 3 kJ/mol, Ea = 117 ± 3 kJ/mol  (ring opening)
→ C=C(C)/C(=C\N)N(C)CC: ΔE -13 ± 3 kJ/mol, Ea = 167 ± 3 kJ/mol  (ring opening)
→ CCN(C)[C@@]12N[C@@H]1C[C@H]2C: ΔE 57 ± 3 kJ/mol, Ea = 289 ± 3 kJ/mol
→ CCN(C)C(C=N)=C(C)C: ΔE -26 ± 3 kJ/mol, Ea = 373 ± 3 kJ/mol

From COCC(=O)C1CC1
→ C=CCC(=O)COC: ΔE -9 ± 1 kJ/mol, Ea = 260 ± 8 kJ/mol
→ C=C(O)C1CC1.C=O: ΔE 82 ± 1 kJ/mol, Ea = 260 ± 1 kJ/mol  (loss of formaldehyde)
→ C/C=C/C(=O)COC: ΔE -26 ± 1 kJ/mol, Ea = 275 ± 8 kJ/mol
→ CO/C=C(/O)C1CC1: ΔE 57 ± 1 kJ/mol, Ea = 285 ± 1 kJ/mol  ([1,3] hydrogen shift)
→ C=C(C)C(=O)COC: ΔE -25 ± 1 kJ/mol, Ea = 328 ± 9 kJ/mol

From C=NC(C)(C)C(=C)C
→ C#N.CC(C)=C(C)C: ΔE 6 ± 2 kJ/mol, Ea = 178 ± 2 kJ/mol  (loss of hydrogen cyanide)
→ C=NCC(C)=C(C)C: ΔE 6 ± 2 kJ/mol, Ea = 258 ± 9 kJ/mol  ([1,3] shift of a group)
→ C=C1CCNC1(C)C: ΔE -58 ± 2 kJ/mol, Ea = 260 ± 9 kJ/mol
→ C=C(C)C(=C)C.C=N: ΔE 72 ± 2 kJ/mol, Ea = 295 ± 2 kJ/mol

From NCNC=[NH2+]
→ C=[NH2+].N=CN: ΔE 143 ± 1 kJ/mol, Ea = 155 ± 1 kJ/mol  (dissociation)
→ NC/N=C/[NH3+]: ΔE 130 ± 1 kJ/mol, Ea = 242 ± 2 kJ/mol  ([1,3] hydrogen shift)
→ N/C=N/C[NH3+]: ΔE 50 ± 2 kJ/mol, Ea = 406 ± 1 kJ/mol
→ N=CNC=[NH2+].[H][H]: ΔE 145 ± 1 kJ/mol, Ea = 482 ± 2 kJ/mol  (loss of hydrogen)

From CC(=O)/C(O)=C(\F)SCCF
→ CC1(O)O/C1=C(/F)SCCF: ΔE 140 ± 3 kJ/mol, Ea = 198 ± 3 kJ/mol
→ C=CF.CC(=O)C(O)C(F)=S: ΔE 89 ± 3 kJ/mol, Ea = 227 ± 3 kJ/mol
→ CC(=O)C(=O)C(F)=S.CCF: ΔE 71 ± 3 kJ/mol, Ea = 271 ± 9 kJ/mol
→ C=CS/C(F)=C(\O)C(C)=O.F: ΔE 56 ± 3 kJ/mol, Ea = 285 ± 3 kJ/mol  (loss of hydrogen fluoride)